Computed reactions, easiest found (electronic energies, gas phase; closed-shell steps only; ±0.6 kcal/mol)

reaction, barrier, reaction energy (kcal/mol)
C/C(F)=C\C1=NC1C>>C=CN=C=CC(C)F  57.2  -2.4
C/C(F)=C\C1=NC1C>>C=C(F)C=C=NCC  58.3  -4.1
C/C(F)=C\C1=NC1C>>CC(C)(F)/C=C1C=N\1  101.2  16.2